Calculated reactions, lowest barriers found (gas phase, no zero-point energy; reactants and products apart; closed-shell steps only; from a machine-learned potential)

reaction, reaction energy, barrier (eV)
CCC(=C(C)C)C(O)OC >> CCC(C=O)=C(C)C.CO  0.36 ± 0.02  1.82 ± 0.02
CCC(=C(C)C)C(O)OC >> C=O.CC/C(=C\O)C(C)C  0.66 ± 0.02  2.12 ± 0.02
CCC(=C(C)C)C(O)OC >> CC[C@]1(C(C)C)O[C@H]1OC  0.39 ± 0.02  2.93 ± 0.02
CCC(=C(C)C)C(O)OC >> CC[C@]1(C(C)C)O[C@@H]1OC  0.40 ± 0.02  3.07 ± 0.02
C=C1C(=S)COC1CC >> C[C@H]1[C@H]2OCC(=S)[C@@]12C  0.37 ± 0.03  2.90 ± 0.09
C=C1C(=S)COC1CC >> C=C(/C=C\C)C(=S)CO  0.46 ± 0.03  3.06 ± 0.03
C=C1C(=S)COC1CC >> SC1=C2CCCC2OC1  -0.27 ± 0.03  3.17 ± 0.03
C=C1C(=S)COC1CC >> S=C1CO[C@H]2CCC[C@H]12  -0.07 ± 0.03  3.98 ± 0.03
S[C@]1(Cl)O[C@H]1Br >> O=CC(S)(Cl)Br  -0.78 ± 0.02  1.17 ± 0.02
S[C@]1(Cl)O[C@H]1Br >> OC(Br)C(=S)Cl  -0.98 ± 0.02  1.40 ± 0.02
S[C@]1(Cl)O[C@H]1Br >> O=C(Cl)C(S)Br  -1.37 ± 0.02  1.70 ± 0.02
S[C@]1(Cl)O[C@H]1Br >> Cl.S=C1OC1Br  0.46 ± 0.02  1.88 ± 0.02
S[C@]1(Cl)O[C@H]1Br >> S=C(Cl)OCBr  -0.83 ± 0.02  2.96 ± 0.02
FCC1BCCN1Cl >> FC/C=N/CCBCl  -1.70 ± 0.02  1.05 ± 0.02
FCC1BCCN1Cl >> FC/C=[N+]1/CC[BH-]1Cl  -2.01 ± 0.03  1.23 ± 0.02
FCC1BCCN1Cl >> Cl.FCC1=NCCB1  -0.57 ± 0.02  2.03 ± 0.03
FCC1BCCN1Cl >> C=C1BCCN1Cl.F  0.35 ± 0.02  2.43 ± 0.02
C=NC=C=NC.SC1(Cl)CNC1 >> C/N=C\C=N/CN1CC(S)(Cl)C1  -1.02 ± 0.04  1.10 ± 0.04
C=NC=C=NC.SC1(Cl)CNC1 >> CN=C=CNCN1CC(S)(Cl)C1  -0.65 ± 0.04  1.58 ± 0.04
C=NC=C=NC.SC1(Cl)CNC1 >> C/N=C\C=N/C[C@H]1NC[C@@]1(S)Cl  -1.29 ± 0.04  2.10 ± 0.09
C=NC=C=NC.SC1(Cl)CNC1 >> CN=C=CN(C)SC1(Cl)CNC1  -0.35 ± 0.04  3.39 ± 0.04
S=C=NCCc1ccccc1.[CH2-][S+](C)C >> C[S+](C)C/C([S-])=N/CCc1ccccc1  -1.34 ± 0.05  0.49 ± 0.05
C=CSN1CO1.CO/C=C/CP >> COC(/C=C\P)CCSN1CO1  -0.99 ± 0.04  1.48 ± 0.04
CCC(C)=C=CC(C)C >> C=C.CC#CCC(C)C  1.14 ± 0.02  2.52 ± 0.02
CCC(C)=C=CC(C)C >> C#CC(C)CC.C=CC  1.24 ± 0.02  2.68 ± 0.02
CCC(C)=C=CC(C)C >> C=C(C)/C(C)=C/C(C)C  -0.57 ± 0.02  3.73 ± 0.09
CCC(C)=C=CC(C)C >> CC1=CC(C(C)C)CC1  -1.17 ± 0.02  4.53 ± 0.02
CCC(C)=C=CC(C)C >> CC[C@]1(C)C=C[C@H](C)C1  -1.08 ± 0.02  4.57 ± 0.02
N#C[C@H]1CCCB[C@@H]1N >> N#CC1CCC[BH-]1C=[NH2+]  0.09 ± 0.03  0.64 ± 0.03
N#C[C@H]1CCCB[C@@H]1N >> N[C@H]1C2=NBCCC[C@H]21  1.09 ± 0.03  2.56 ± 0.03
N#C[C@H]1CCCB[C@@H]1N >> N=C1[C@H]2B[C@H](N)[C@@H]1CC2  0.47 ± 0.03  3.45 ± 0.03
C/C(O)=C(/N)Br.C=NC(=S)Cl >> C/C(OC/N=C(\S)Cl)=C(/N)Br  -0.39 ± 0.03  0.51 ± 0.03
C/C(O)=C(/N)Br.C=NC(=S)Cl >> C[C@]1(O)SC(Cl)=NC[C@]1(N)Br  -1.79 ± 0.03  0.54 ± 0.03
C/C(O)=C(/N)Br.C=NC(=S)Cl >> CC(=O)C(N)(Br)CNC(=S)Cl  -2.11 ± 0.03  0.59 ± 0.03
C/C(O)=C(/N)Br.C=NC(=S)Cl >> C[C@]1(O)CN=C(Cl)S[C@]1(N)Br  -1.83 ± 0.03  0.71 ± 0.03
C/C(O)=C(/N)Br.C=NC(=S)Cl >> C=N[C@H](Cl)S[C@@](N)(Br)C(C)=O  -0.91 ± 0.03  1.08 ± 0.03
C/C(O)=C(/N)Br.C=NC(=S)Cl >> C/C(OCNC(=S)Cl)=C(/N)Br  -0.89 ± 0.03  1.44 ± 0.03
CCCN(CN)C(C)C >> C=N.CCCNC(C)C  0.75 ± 0.03  2.36 ± 0.03
CCCN(CN)C(C)C >> C=NC(C)C.CCCN  0.59 ± 0.03  3.94 ± 0.03
C=C(C)C(=O)C(C)(O)S >> C=C(C)C(=O)C(C)=S.O  0.54 ± 0.03  1.42 ± 0.03
C=C(C)C(=O)C(C)(O)S >> C=C(C)C(=O)C(C)=O.S  0.48 ± 0.03  2.09 ± 0.03
C=C(C)C(=O)C(C)(O)S >> CC1(C)SC(C)(O)C1=O  -0.25 ± 0.03  2.52 ± 0.03
C=C(C)C(=O)C(C)(O)S >> CC1(C)OC(C)(S)C1=O  0.19 ± 0.03  2.79 ± 0.03